Calculated relative energies of isomers, kcal/mol (gas phase, no zero-point energy; best shapes found; ±0.6 kcal/mol)

isomer,energy
NP(Cl)OC(=O)C=O,0.0
O=C1OPNC1(O)Cl,16.4
NPOC(=O)C(=O)Cl,17.2